Calculated reactions, lowest barriers found (gas phase, electronic energies; ±2 kJ/mol)

product, barrier, reaction energy (kJ/mol)

N[C@@H]1C[C@@H](O)C(=O)S1
[NH2+]=CCC(O)C(=O)[S-]	152	114
N/C=C/C(O)C(=O)S	195	70
CC(N)SC(=O)C=O	406	79
CC(O)C(=O)SC=N	450	65